Isomers, calculated energies in kcal/mol (gas phase, electronic energies; best shapes found; machine-learned potential, ±0.6 kcal/mol)

C1=C[C@@H]2CO[C@@H](C2)N1 < OCC1C=CNC=C1 < OC[C@@H]1[C@H]2C=NC[C@H]21 < OC[C@@H]1[C@@H]2C=NC[C@@H]21 < C1=C[C@@H]2CO[C@@H]2CN1 < OC[C-]1C=C[NH2+]C=C1
0, 6, 17, 18, 20, 52

---

O=C=CC(=S)CC=O < O=C=C/C(S)=C\C=O < O=C=C1C(=S)CC1O < O=C=C=C(S)CC=O < O=C=C=C(S)/C=C/O < O=CCC(=S)C#CO
0, 2, 13, 19, 21, 36

---

CCSC1=C(C)C1=O < CCOC1=C(C)C1=S < C=C1C(O)=C1SCC
0, 12, 29

---

C=CN1C(=O)C(=O)C1C < CC1N=CCOC1=C=O < C=CC(=C=O)OCC=N < C=C/N=C\COC=C=O < C=C/N=C\COC#CO
0, 24, 42, 50, 80